[3,3] sigmatropic shift: 6 computed examples (gas phase, no zero-point energy; closed-shell steps only; ±3 kJ/mol)

reaction energy, barrier in kJ/mol
B/C=N/C(F)(CN=C)N=C>>BC(CN=C)/N=C(/F)N=C  -20  112
C=CN(C)OC(=O)Cl>>C/N=C\COC(=O)Cl  -137  117
C#CC(=S)SC#N>>S=C=C=CN=C=S  -33  117
C=CN[C@H](C=C)[C@@H](N)SN>>N=CCC/C=C\C(N)SN  -26  178
CCC1=C=CSC(=O)CC1>>C#CC1(CC)CCC(=S)O1  19  187
C#C[C@H]1O[C@@H](F)O[C@@H]1C(C)=S>>C/C1=C/OC(F)OC=C=CS1  37  263